Calculated reactions, lowest barriers found (gas phase, electronic energies)

reaction, reaction energy, barrier (kcal/mol)
CS[C@@]12CO[C@]1(C)C2>>C=C(CC(C)=O)SC,-34.2 ± 0.6,30.8 ± 2.1
CS[C@@]12CO[C@]1(C)C2>>CSC1(C(C)=O)CC1,-29.6 ± 0.6,63.3 ± 2.1
CS[C@@]12CO[C@]1(C)C2>>CSC1(CO)C=C1C,10.4 ± 0.6,66.7 ± 2.1
CS[C@@]12CO[C@]1(C)C2>>C=C1CC1(CO)SC,0.3 ± 0.6,72.4 ± 0.6